Isomers by computed energy, eV (gas phase, no zero-point energy; best shapes found; machine-learned potential, ±0.02 eV)

O=C1CCC=C1F  0.00
O=C1CC=C(F)C1  0.05
C=C1C(=O)CC1F  1.02
O=C1C[C@@H]2C[C@]12F  1.42
C=CCC(F)=C=O  1.72
C=C(O)C1(F)C=C1  2.42
OC1=C[C@@H]2C[C@]12F  2.55